Computed reactions, easiest found (electronic energies, gas phase; reactants and products apart; closed-shell steps only)

reaction, reaction energy, barrier (kcal/mol)
CCNC(=S)NC=O>>CCN/C(S)=N\C=O  16.0 ± 0.6  35.7 ± 0.6
CCNC(=S)NC=O>>CCN=C=S.N=CO  31.2 ± 0.6  41.5 ± 0.6
CCNC(=S)NC=O>>CCNC(=N)SC=O  23.9 ± 0.6  43.2 ± 0.6
CCNC(=S)NC=O>>CCNC(=S)/N=C/O  13.4 ± 0.6  48.5 ± 0.6
CCNC(=S)NC=O>>CC/N=C(/S)NC=O  22.8 ± 0.6  48.8 ± 0.6
CCNC(=S)NC=O>>CC[NH2+]C(=S)/N=C/[O-]  34.1 ± 0.6  58.9 ± 0.6
CCNC(=S)NC=O>>CC/N=C(\[S-])[NH2+]C=O  47.2 ± 0.6  64.8 ± 0.6
CCNC(=S)NC=O>>C.C=NC(=S)NC=O  33.1 ± 0.6  98.5 ± 2.1
NC(=S)NCC(=O)O>>NC1(S)NCC(=O)O1  18.2 ± 0.6  37.3 ± 0.6
NC(=S)NCC(=O)O>>N/C(S)=N\CC(=O)O  16.3 ± 0.6  42.0 ± 0.6
NC(=S)NCC(=O)O>>NC1=NCC(O)(O)S1  19.4 ± 0.6  42.5 ± 0.6
NC(=S)NCC(=O)O>>N=C(S)NCC(=O)O  13.5 ± 0.6  42.8 ± 0.6
NC(=S)NCC(=O)O>>[NH3+]/C([S-])=N/CC(=O)O  29.4 ± 0.6  48.0 ± 0.6
NC(=S)NCC(=O)O>>N=C([S-])[NH2+]CC(=O)O  28.5 ± 0.6  48.5 ± 0.6
NC(=S)NCC(=O)O>>OC1(O)CNC(=S)N1  9.4 ± 0.6  51.2 ± 0.6
NC(=S)NCC(=O)O>>N=C1NCC(O)(O)S1  21.5 ± 0.6  52.9 ± 0.6
NC(=S)NCC(=O)O>>NC(=S)NC=C(O)O  22.4 ± 0.6  74.6 ± 0.6
NC(=S)NCC(=O)O>>CNC(N)=S.O=C=O  -3.6 ± 0.6  78.3 ± 0.6
CC(C)(N)C(C)(C)N>>CC(C)=N.C[C-](C)[NH3+]  81.2 ± 0.6  73.9 ± 0.6
CC(C)(N)C(C)(C)N>>C=C(C)C(C)(C)N.N  16.6 ± 0.6  74.6 ± 0.6
CC(C)(N)C(C)(C)N>>C.CC(=N)C(C)(C)N  12.6 ± 0.6  81.8 ± 2.1
CC(C)(N)C(C)(C)N>>C.CC1(C)NC1(C)N  27.3 ± 0.6  88.4 ± 0.6
CC(N)(F)C=N.NC1=CC(N)C1>>C[C@](N)(F)[C@H](N)[C@@H]1C(=N)C[C@H]1N  -29.4 ± 0.8  32.0 ± 0.9